Sigmatropic shift, calculated reaction energy (gas phase, no zero-point energy; closed-shell steps only; machine-learned potential, ±0.9 kcal/mol)

reaction energy in kcal/mol
O=[N+]([O-])Oc1ccc(-c2ccccc2)cc1 → O=NOC1C=C(c2ccccc2)C=CC1=O: -6.8
COc1ccc(O[N+](=O)[O-])cc1 → COC1=CC(ON=O)C(=O)C=C1: -8.9
O=[N+]([O-])Nc1ccc(CO)cc1 → N=C1C=CC(CO)=CC1ON=O: 13.2
NCc1ccc(O[N+](=O)[O-])cc1 → NCC1=CC(ON=O)C(=O)C=C1: -8.4
COC(=O)c1ccc(O[N+](=O)[O-])cc1 → COC(=O)C1=CC(ON=O)C(=O)C=C1: -7.0
CC(C)(C)c1ccc(N[N+](=O)[O-])cc1 → CC(C)(C)C1=CC(ON=O)C(=N)C=C1: 13.0